Computed reactions, easiest found (gas phase, electronic energies; relative to separate molecules)

O=C/C=C\F.SSC1=NNC1
- O/C=C\C(F)N1CC(SS)=N1: barrier 59 ± 3 kJ/mol, ΔE = -86 ± 3 kJ/mol
- OC(/C=C\F)SSC1=NNC1: barrier 110 ± 9 kJ/mol, ΔE = -67 ± 3 kJ/mol
- [O-]/C=C/[C@@H](F)[C@@]1(SS)C[NH+]=N1: barrier 128 ± 9 kJ/mol, ΔE = 102 ± 9 kJ/mol
- O=C[C@@H](CF)[C@@]1(SS)CN=N1: barrier 135 ± 3 kJ/mol, ΔE = -92 ± 3 kJ/mol
- O=CCC(F)SSC1=NNC1: barrier 199 ± 3 kJ/mol, ΔE = -98 ± 3 kJ/mol
- O/C=C\[C@@H](F)[C@H]1NN=C1SS: barrier 221 ± 3 kJ/mol, ΔE = -95 ± 3 kJ/mol